Addition, calculated barrier and reaction energy (gas phase, no zero-point energy; relative to separate molecules; closed-shell steps only)

(barrier, reaction energy; kcal/mol)
B.FC(F)c1ccccn1>>BC1(C(F)F)CC=CC=N1  12.1 ± 0.7  -1.4 ± 0.7
BC.Nc1ccccn1>>CBC1C=NC(N)=CC1  14.1 ± 0.6  +2.2 ± 0.6
CC(C)c1ccccn1.F>>CC(C)C1=CC=CC(F)N1  30.3 ± 0.7  +9.5 ± 0.7
F.c1ccncc1>>FC1C=CC=CN1  32.0 ± 0.5  +9.2 ± 0.5
C#Cc1ccccn1.O=CO>>O=CO/C=C/c1ccccn1  34.5 ± 0.8  -30.4 ± 0.8
BC.COCc1ccccn1>>CBC1C=CCC(COC)=N1  36.2 ± 0.8  -2.4 ± 0.8
CC(=O)Cc1ccccn1.CS>>CSC1C=CC=C(CC(C)=O)N1  37.6 ± 0.9  +4.7 ± 0.8
BO.Brc1ccccn1>>OBC1C=CCN=C1Br  37.8 ± 0.7  -3.5 ± 0.6
C=P.CC(=O)Oc1ccccn1>>C=PC1C=CCN=C1OC(C)=O  40.0 ± 0.9  +2.5 ± 0.8
CS.OB(O)c1ccccn1>>CSC1C=CCC(B(O)O)=N1  42.3 ± 0.8  +9.3 ± 0.8
C#CCc1ccccn1.Nc1ccccc1>>C=C(Cc1ccccn1)C1C=CC=CC1=N  42.7 ± 1.1  -10.9 ± 1.1
BO.Brc1ccccn1>>OBC1(Br)C=CCC=N1  43.0 ± 0.7  -5.7 ± 0.6
C=CC=C.Oc1ccccn1>>C/C=C\Cc1cccnc1O  43.9 ± 0.8  -23.3 ± 0.8
C=Cc1ccccn1.[SiH4]>>C=C[C@H]1C=C[C@H]([SiH3])C=N1  44.3 ± 0.7  +7.7 ± 0.6
Br.Clc1ccccn1>>Cl[C@H]1C=C[C@H](Br)C=N1  44.5 ± 0.6  +15.6 ± 0.7
[SiH4].c1ccc(-c2ccccn2)cc1>>[SiH3]C1C=CC=C/C1=C1/CC=CC=N1  54.0 ± 0.9  +27.4 ± 0.9
C1=CCC=C1.c1ccc(C2CO2)nc1>>C1=C[C@H]([C@@H]2O[C@@H]2c2ccccn2)CC1  54.4 ± 1.0  -22.8 ± 1.0
C=CO.COC(=O)c1ccccn1>>COC(=O)C1=NCC=CC1/C=C/O  55.7 ± 0.9  +10.5 ± 0.9
CP(C)c1ccccn1.S>>CP(C)C1=CC(S)CC=N1  57.8 ± 0.7  +11.4 ± 0.7
C=C[SiH2]C.NCCCNP>>C[SiH2]C(C)N(P)CCCN  60.7 ± 0.7  -16.1 ± 0.7
C=COC.Nc1ccccn1>>COCCNc1ccccn1  64.1 ± 0.8  -13.6 ± 0.8
CCc1ccccn1.CS>>CCC1=NC(CS)C=CC1  68.9 ± 0.7  +6.8 ± 0.7
NCc1ccccn1.c1cc[nH]c1>>C1=CC(NCc2ccccn2)NC1  70.0 ± 0.9  +9.0 ± 0.9
C=C/C=C/OC.COc1ccccn1>>C/C=C/C(OC)c1ccnc(OC)c1  73.7 ± 1.0  -20.4 ± 1.0
C=CC(=C)C.Cc1ccccn1>>CC(C)=CCc1ccnc(C)c1  75.2 ± 0.8  -23.2 ± 0.8